Loss of water, calculated barrier and reaction energy (gas phase, electronic energies; products apart; closed-shell steps only; from a machine-learned potential)

(barrier, reaction energy; kJ/mol)
C[C@@H](Cl)[C@H](CO)C(F)(F)Br | C=C(C(C)Cl)C(F)(F)Br.O | 259 ± 3 | 50 ± 3
CC1=C(C(=O)O)C(=O)C1 | C=C1CC(=O)C1=C=O.O | 251 ± 2 | 148 ± 2
C/C=C(/Br)C(C)O | C=C/C(Br)=C\C.O | 294 ± 2 | 50 ± 2
CC(OCN)PO | CC(=P)OCN.O | 302 ± 2 | 102 ± 2
COC(C)(O)CCSP | C=C(CCSP)OC.O | 275 ± 3 | 69 ± 3
CNOC(CBr)/N=C/N(C)O | CN=C=NC(CBr)ONC.O | 329 ± 3 | -87 ± 3